Addition, calculated (gas phase, no zero-point energy; relative to separate molecules; closed-shell steps only)

barrier in kJ/mol
C/C=C(\Cl)Br.OC1C=CC1 | CC[C@@](Cl)(Br)[C@H]1C=C[C@@H]1O | 169 ± 3
C/C=C1/CC1=N.C=COCCCl | C[C@H](C1=CC1=N)[C@@H](C)OCCCl | 158 ± 4
FC1=C[C@@H]2O[C@H]12.O=c1oscc1O | O=C1OS[C@@H]([C@@]2(F)C[C@@H]3O[C@@H]32)C1=O | 101 ± 4
FC1=C(Cl)CO1.N=C(S)NCN | NCNC(=S)N[C@@]1(Cl)CO[C@@H]1F | 143 ± 4
COP(=O)(OC)OCCC(C)=O.N | COP(N)(O)(OC)OCCC(C)=O | 167 ± 4
C=CC=C.COP(=O)(OC)OC | C=CC(C)COP(=O)(OC)OC | 246 ± 9
CC1=C(N)P1.Cc1[nH][nH]ooc1O | C[C@@H]1P[C@@]1(N)[C@@]1(C)NNOOC1=O | 54 ± 4
CC(S)/C=N/O.CC/C(F)=C/S | C/C=C(/F)[C@@H](S)N(O)C[C@@H](C)S | 191 ± 4
NC1=CCP1N.O=c1nn[nH][nH]1 | NP1C=CC1(N)N1NNNC1=O | 174 ± 4
C#CC(O)SC.C#CC(S)Cl | CSC(O)/C=C/C=C=C(S)Cl | 122 ± 3